Isomers by computed energy, kcal/mol (electronic energies, gas phase; best shapes found; ±0.3 kcal/mol)

isomer,energy
CC1=CCCCC1=O,0.0
C=C(CC)C(C)=C=O,26.2
C=CCCC(C)=C=O,33.6
CC(=C=O)C1CCC1,36.1
C[C@@]1(C=O)[C@H]2CC[C@H]21,40.5